Loss of formaldehyde, calculated (electronic energies, gas phase; reactants and products apart; closed-shell steps only; ±2 kJ/mol)

(barrier, reaction energy; kJ/mol)
COC(=O)C1CCC=C1CO>>C=O.O[C]C1CCC=C1CO  459  375
CC(C)C1CCC=C1CCO>>C=O.CC1=CCCC1C(C)C  388  78
COC(CO)N=N>>C=O.N/N=C/CO  190  29
O=C(F)C[N+](=O)[O-].[CH2-][S+](C)C>>C=O.CSC.O=NCC(=O)F  61  -157
OCOC(O)C(=S)Cl>>C=O.OC(O)C(=S)Cl  213  69
COC1=C=C(OC)NN=C1>>C=O.COC1=C=CNN=C1  428  105